Calculated reactions, lowest barriers found (gas phase, no zero-point energy; products apart; closed-shell steps only; from a machine-learned potential)

CCC(N)C(C)=N

| product | reaction energy (eV) | barrier (eV) |
|---|---|---|
| CC[C@@H]1N[C@]1(C)N | 0.61 ± 0.02 | 2.47 ± 0.02 |
| C/C(N)=C/N.C=C | 1.20 ± 0.02 | 2.49 ± 0.02 |
| CC/C(N)=C(/C)N | 0.15 ± 0.02 | 3.06 ± 0.02 |
| CC#N.CCCN | 0.32 ± 0.02 | 4.24 ± 0.09 |
| C.CCC(N)C#N | 0.21 ± 0.02 | 4.29 ± 0.02 |

---

CCN=C=CF

| product | reaction energy (eV) | barrier (eV) |
|---|---|---|
| C=C.N#CCF | -0.30 ± 0.02 | 1.62 ± 0.02 |
| C/C=N/C=C/F | -0.82 ± 0.02 | 2.94 ± 0.02 |
| C#C/N=C/C.F | 0.40 ± 0.02 | 3.59 ± 0.02 |

---

CN1CCOC(Cl)=N1

| product | reaction energy (eV) | barrier (eV) |
|---|---|---|
| C/N=N/C(=O)Cl.C=C | 1.04 ± 0.02 | 2.24 ± 0.03 |
| C=NCCOC(=N)Cl | -0.42 ± 0.02 | 3.13 ± 0.02 |
| C=CN(C)NC(=O)Cl | -0.31 ± 0.02 | 3.36 ± 0.02 |
| C=COC(Cl)/N=N/C | 1.01 ± 0.02 | 3.96 ± 0.03 |

---

C[C@]1(C=O)C[C@@H](N)O[C@@]1(C)Cl

| product | reaction energy (eV) | barrier (eV) |
|---|---|---|
| C[C@]1(C=O)C=CO[C@@]1(C)Cl.N | 1.05 ± 0.03 | 3.06 ± 0.03 |
| C=C(Cl)[C@@](C)(C=O)C[C@@H](N)O | 0.97 ± 0.03 | 3.59 ± 0.03 |
| C=O.CC1=C[C@@H](N)O[C@@]1(C)Cl | 1.21 ± 0.03 | 3.63 ± 0.03 |

---

C1C[SiH2]N[SiH2]1

| product | reaction energy (eV) | barrier (eV) |
|---|---|---|
| N=[SiH]CC[SiH3] | 2.54 ± 0.02 | 3.26 ± 0.02 |
| [CH-]1C[SiH2][NH2+][SiH2]1 | 2.61 ± 0.02 | 3.36 ± 0.02 |
| C=C[SiH2]N[SiH3] | 1.10 ± 0.02 | 3.77 ± 0.02 |
| CC[SiH2]N=[SiH2] | 1.72 ± 0.02 | 3.81 ± 0.02 |

---

CCC12CCC1=CN2

| product | reaction energy (eV) | barrier (eV) |
|---|---|---|
| CCC1=C(C=N)CC1 | -1.65 ± 0.02 | 0.92 ± 0.03 |
| CCC1N=CC12CC2 | -1.02 ± 0.02 | 2.97 ± 0.03 |